Computed reactions, easiest found (gas phase, no zero-point energy; relative to separate molecules; products apart, ions in contact; ±0.7 kcal/mol)

# CC1(O)NC1=O.FC1C2=C1N2
1. CC(=O)C(=N)O[C@@]12[NH2+][C-]1[C@@H]2F; energy change -68.5 kcal/mol, Ea = -2.5 kcal/mol

---

# C=C1OC2CC1=CC(=O)S2
1. C=C(C=C=O)C(=C)OC=S; energy change -0.2 kcal/mol, Ea = 34.5 kcal/mol
2. C=c1occ/c1=C\C(=O)S; energy change -28.7 kcal/mol, Ea = 36.0 kcal/mol
3. O=C1S[C@@H]2CC3=C(C[C@@H]13)O2; energy change 12.1 kcal/mol, Ea = 44.0 kcal/mol

---

# C=CN/C(F)=C(/CC)C[SiH3]
1. C=CN=C=C(CC)C[SiH3].F; energy change 20.1 kcal/mol, Ea = 53.8 kcal/mol

---

# O=C(Cl)[BH2-][NH2+]C1(P)CCN1
1. [Cl-].[O+]#C[BH2-]NC1(P)CC[NH2+]1; energy change 4.6 kcal/mol, Ea = 36.9 kcal/mol